Loss of acetaldehyde, calculated reaction energy (gas phase, no zero-point energy; relative to separate molecules; products apart, ions in contact; closed-shell steps only; from a machine-learned potential, ±0.6 kcal/mol)

reaction energy in kcal/mol
COCOC(F)(F)F.[CH2-][S+](C)C → CC=O.C[S+](C)C.[O-]C(F)(F)F: -45
CCO[C@H](C=N)[C@H](C)C(C)C → CC(C)C(C)/C=C\N.CC=O: 6
C=CC(C)OC(=O)CC → C=CC(=O)CC.CC=O: 25
C#CC(S)(CC)CC=O → C#CC(=S)CC.CC=O: 17
CC(C)ON=O → CC=O.CN=O: 12
CC[C@](C)(C#N)[C@@H](C)O → CC=O.CCC(C)=C=N: 41